Lowest calculated barriers found (gas phase, no zero-point energy; closed-shell steps only; ±2 kJ/mol)

reactant: C=N/C(F)=C1/CN1
product: C=C1NCN=C1F
reaction energy: -203 kJ/mol
barrier: 145 kJ/mol

reactant: C=N/C(F)=C1/CN1
product: C=NC(F)=C=NC
reaction energy: -33 kJ/mol
barrier: 232 kJ/mol

---

reactant: CC1(C)CN=CO1
product: C=C(C)C/N=C\O
reaction energy: 70 kJ/mol
barrier: 258 kJ/mol

reactant: CC1(C)CN=CO1
product: CC(C)/C=N\C=O
reaction energy: 40 kJ/mol
barrier: 262 kJ/mol

reactant: CC1(C)CN=CO1
product: C=C(C)CNC=O
reaction energy: 9 kJ/mol
barrier: 304 kJ/mol

---

reactant: ON[C@]12C[C@H]1[C@H](O)O2
product: [O-]/[NH+]=C1/CC1C(O)O
reaction energy: -6 kJ/mol
barrier: 129 kJ/mol

reactant: ON[C@]12C[C@H]1[C@H](O)O2
product: O=C[C@@H]1C[C@@]1(O)NO
reaction energy: -78 kJ/mol
barrier: 166 kJ/mol

reactant: ON[C@]12C[C@H]1[C@H](O)O2
product: [O-]/[NH+]=C1\CC1C(O)O
reaction energy: 15 kJ/mol
barrier: 174 kJ/mol